Easiest reactions found, calculated (gas phase, no zero-point energy; relative to separate molecules; from a machine-learned potential, ±0.6 kcal/mol)

**CS(=O)/C=C/CCl.O**

| product | reaction energy (kcal/mol) | barrier (kcal/mol) | kind |
|---|---|---|---|
| C[S+](O)[CH-]C(O)CCl | 11 | 29 | addition |